Calculated reactions and barriers (electronic energies, gas phase; relative to separate molecules; closed-shell steps only)

C[C@:1]1(Br)[S:2][C@@H:3]1CF>>C/[C:1](Br)=[C:3](\CF)[SH:2]
broken C1–S2, C3–H4; formed S2–H4
barrier 226 ± 9 kJ/mol, reaction energy 7 ± 2 kJ/mol

FC[C@@H]1[C@:2](Br)([CH3:1])[S:3]1>>FCC([C:2](Br)=[CH2:1])[SH:3]
broken C1–H4, C2–S3; formed S3–H4
barrier 260 ± 2 kJ/mol, reaction energy 15 ± 2 kJ/mol

C[C@]1(Br)[S:1][C@@H:2]1[CH2:3]F>>CC(Br)([SH:1])/[CH:2]=[CH:3]/F
broken S1–C2, C3–H4; formed S1–H4
barrier 274 ± 2 kJ/mol, reaction energy 18 ± 2 kJ/mol

C=C(OO)C(=[O:1])[CH2:2]C>>C=C(OO)/C([OH:1])=[CH:2]/C
broken C2–H3; formed O1–H3
barrier 308 ± 1 kJ/mol, reaction energy 43 ± 1 kJ/mol

C=C(C)C=[CH2:1].C[S+](C)[CH2-:2]>>C=C(C)[CH-][CH2:1][CH2:2][S+](C)C
formed C1–C2
barrier 93 ± 3 kJ/mol, reaction energy 37 ± 3 kJ/mol

C=C[C:1](C)=[CH2:2].C[S+]([CH2-:3])[CH3:4]>>C=C[C:1](C)([CH3:2])[CH2:3][S+](C)[CH2-:4]
broken C4–H5; formed C1–C3, C2–H5
barrier 156 ± 3 kJ/mol, reaction energy -74 ± 3 kJ/mol